Easiest reactions found, calculated (gas phase, no zero-point energy; relative to separate molecules; products apart, ions in contact; closed-shell steps only; machine-learned potential)

**O=C/C=C/F.c1ccncc1**
  [O-]/C=C\C(F)[n+]1ccccc1   barrier 13.3 ± 0.8 kcal/mol   energy change 11.2 ± 0.8 kcal/mol
  O=C[C@H]1[C@H](F)[C@H]2C=C[C@@H]1N=C2   barrier 29.2 ± 0.8 kcal/mol   energy change -4.7 ± 0.8 kcal/mol
  O=C[C@H]1[C@H]2C=C[C@H](N=C2)[C@@H]1F   barrier 30.9 ± 0.8 kcal/mol   energy change -3.5 ± 0.8 kcal/mol
  F[C@H]1C=CO[C@@H]2C=CC=N[C@H]12   barrier 40.5 ± 0.8 kcal/mol   energy change 1.9 ± 0.8 kcal/mol
  O=C[C@H]1C2C=CN(C=C2)[C@@H]1F   barrier 42.8 ± 0.9 kcal/mol   energy change 13.2 ± 0.8 kcal/mol
  O/C=C\C(F)c1ccncc1   barrier 43.4 ± 0.8 kcal/mol   energy change -16.5 ± 0.8 kcal/mol
  O=C=C[C@H](F)[C@@H]1CC=CC=N1   barrier 61.0 ± 0.8 kcal/mol   energy change 5.8 ± 0.8 kcal/mol
  FC/C=C\Oc1ccncc1   barrier 62.1 ± 0.8 kcal/mol   energy change -7.1 ± 0.8 kcal/mol
  O=C/C(=C/F)C1C=CCN=C1   barrier 62.8 ± 0.8 kcal/mol   energy change 10.8 ± 0.8 kcal/mol
**O=C/C=C\Br.c1ccncc1**
  Br[C@H]1C=CO[C@@H]2C=CC=N[C@H]12   barrier 37.4 ± 0.8 kcal/mol   energy change -0.9 ± 0.8 kcal/mol
  Br[C@H]1C=CO[C@H]2C=CC=N[C@@H]12   barrier 43.2 ± 0.8 kcal/mol   energy change 3.7 ± 0.8 kcal/mol
  Br[C@H]1C=CO[C@@H]2C=NC=C[C@H]12   barrier 44.0 ± 0.8 kcal/mol   energy change 1.7 ± 0.8 kcal/mol
**O=C/C=C\OC(F)(F)F.c1ccncc1**
  O=C[C@H]1[C@H]2C=C[C@H](N=C2)[C@H]1OC(F)(F)F   barrier 30.3 ± 1.1 kcal/mol   energy change -3.1 ± 1.1 kcal/mol
**O=C/C=C/C(=O)O.c1cc[nH]c1**
  O=C[C@H]1[C@H](C(=O)O)[C@H]2C=C[C@@H]1N2   barrier 14.4 ± 0.8 kcal/mol   energy change -3.4 ± 0.8 kcal/mol
  O=CC[C@H](C(=O)O)[C@H]1C=CN=C1   barrier 46.1 ± 0.8 kcal/mol   energy change -5.6 ± 0.8 kcal/mol
  O=C/C=C(/C(=O)O)C1C=CCN1   barrier 56.6 ± 0.8 kcal/mol   energy change 5.6 ± 0.9 kcal/mol
  O=C(O)C/C=C\Oc1cc[nH]c1   barrier 60.4 ± 2.2 kcal/mol   energy change -3.6 ± 0.8 kcal/mol
**CC(=O)O/C=C\C=O.c1cc[nH]c1**
  CC(=O)O[C@H](C=C=O)[C@@H]1CC=CN1   barrier 43.2 ± 0.9 kcal/mol   energy change -0.8 ± 0.9 kcal/mol
  CC(=O)O/C=C\C(=O)C1C=CCN1   barrier 52.3 ± 0.9 kcal/mol   energy change 0.9 ± 0.9 kcal/mol
  CC(=O)O/C(=C\C=O)C1C=CCN1   barrier 60.6 ± 0.9 kcal/mol   energy change 4.2 ± 0.9 kcal/mol
**O=C/C=C/Oc1ccccc1.c1cc[nH]c1**
  O/C=C\C(Oc1ccccc1)c1ccc[nH]1   barrier 33.2 ± 1.1 kcal/mol   energy change -15.5 ± 1.1 kcal/mol
  O=C/C=C/OC1=CC=C[C@H]2[C@@H]1[C@@H]1C=C[C@H]2N1   barrier 42.4 ± 1.1 kcal/mol   energy change 26.9 ± 1.1 kcal/mol
**N/C=C\C=O.c1cc[nH]c1**
  N/C=C\[C@H](O)[C@H]1C=CN=C1   barrier 41.1 ± 0.7 kcal/mol   energy change 13.6 ± 0.7 kcal/mol
  C1=CC[NH+]=C1.N=C/C=C/[O-]   barrier 42.6 ± 0.7 kcal/mol   energy change 40.9 ± 0.7 kcal/mol
  N=C[C@H](C=O)[C@@H]1CC=CN1   barrier 46.4 ± 0.7 kcal/mol   energy change 10.8 ± 0.7 kcal/mol
  N/C=C(\C=O)C1C=CCN1   barrier 72.8 ± 0.7 kcal/mol   energy change 6.2 ± 0.7 kcal/mol
**C[Si](C)(C)/C=C/C=O.[SiH4]**
  C[Si](C)(C)C/C=C\O[SiH3]   barrier 25.7 ± 0.7 kcal/mol   energy change -42.6 ± 0.7 kcal/mol
  C[Si](C)(C)/C=C/CO[SiH3]   barrier 36.3 ± 0.6 kcal/mol   energy change -38.5 ± 0.6 kcal/mol
  C[Si](C)(C)C([SiH3])/C=C\O   barrier 37.3 ± 0.7 kcal/mol   energy change -23.4 ± 0.6 kcal/mol
  C=CC=O.C[Si](C)(C)[SiH3]   barrier 81.5 ± 0.7 kcal/mol   energy change 1.8 ± 0.6 kcal/mol
**O=C/C=C/C1CO1.[SiH4]**
  [SiH3]OC/C=C/C1CO1   barrier 38.3 ± 0.6 kcal/mol   energy change -36.5 ± 0.6 kcal/mol
  O=C[C@H]([SiH3])C[C@@H]1CO1   barrier 51.2 ± 0.6 kcal/mol   energy change -26.5 ± 0.6 kcal/mol
  [SiH3]O/C=C/CC1CO1   barrier 58.6 ± 0.6 kcal/mol   energy change -40.4 ± 0.6 kcal/mol
  CC(/C=C/C=O)O[SiH3]   barrier 61.0 ± 0.6 kcal/mol   energy change -65.1 ± 0.6 kcal/mol
**C#CC/C=C\C=O.[SiH4]**
  C#CCC/C=C/O[SiH3]   barrier 57.6 ± 0.6 kcal/mol   energy change -44.1 ± 0.6 kcal/mol
**C#CC/C=C/C=O.[SiH4]**
  C#CCCC([SiH3])C=O   barrier 49.3 ± 0.6 kcal/mol   energy change -29.7 ± 0.6 kcal/mol
  O=C/C=C/C/C=C/[SiH3]   barrier 53.1 ± 0.6 kcal/mol   energy change -44.1 ± 0.6 kcal/mol
  C#CCC/C=C/O[SiH3]   barrier 57.0 ± 0.6 kcal/mol   energy change -41.4 ± 0.6 kcal/mol
**NC/C=C/C=O.[SiH4]**
  NCC/C=C\O[SiH3]   barrier 27.3 ± 0.5 kcal/mol   energy change -39.6 ± 0.5 kcal/mol
  NC/C=C/CO[SiH3]   barrier 38.0 ± 0.5 kcal/mol   energy change -36.4 ± 0.5 kcal/mol
  NCC([SiH3])/C=C\O   barrier 38.3 ± 0.5 kcal/mol   energy change -18.4 ± 0.5 kcal/mol
  O=C/C=C/CN[SiH3].[H][H]   barrier 45.1 ± 0.5 kcal/mol   energy change -5.1 ± 0.5 kcal/mol
  NCCC([SiH3])C=O   barrier 47.5 ± 0.5 kcal/mol   energy change -26.6 ± 0.5 kcal/mol
  NCC/C=C/O[SiH3]   barrier 57.5 ± 0.5 kcal/mol   energy change -39.9 ± 0.5 kcal/mol